Calculated reaction path (gas phase, no zero-point energy; from a machine-learned potential, ±0.7 kcal/mol)

CC1=CCCC1(F)C(=O)Cl → CC1=C(F)CCC1Cl.[C-]#[O+] (loss of carbon monoxide)

Start (Å)
C 0.99 -0.18 2.00
C 0.26 -0.39 0.72
C -0.66 -1.31 0.41
C -1.21 -1.17 -0.98
C -0.28 -0.11 -1.62
C 0.51 0.51 -0.47
F 1.86 0.54 -0.76
C 0.13 1.96 -0.17
O 0.85 2.89 -0.15
Cl -1.61 2.11 0.18
H 2.06 -0.21 1.84
H 0.74 0.79 2.43
H 0.72 -0.95 2.72
H -1.01 -2.07 1.10
H -2.24 -0.81 -0.95
H -1.20 -2.11 -1.53
H 0.45 -0.58 -2.27
H -0.82 0.63 -2.20

Saddle point (Å), 48.3 kcal/mol above the start
C 1.14 -0.26 1.93
C 0.47 -0.48 0.62
C -0.78 -0.98 0.40
C -1.17 -0.97 -1.05
C 0.02 -0.27 -1.74
C 0.83 0.17 -0.57
F 2.02 0.70 -0.76
C -0.20 2.06 -0.11
O -0.13 3.19 -0.17
Cl -2.09 1.21 1.10
H 2.22 -0.29 1.84
H 0.85 0.72 2.31
H 0.83 -1.01 2.66
H -1.38 -1.47 1.15
H -2.10 -0.43 -1.18
H -1.31 -1.99 -1.42
H 0.62 -0.95 -2.33
H -0.27 0.56 -2.37

Product (Å), 6.4 kcal/mol from the start
C 1.01 -0.04 1.93
C 0.36 -0.32 0.62
C -1.08 -0.69 0.47
C -1.24 -1.08 -1.01
C -0.04 -0.46 -1.74
C 0.89 -0.21 -0.60
F 2.15 0.15 -0.85
C 0.33 2.98 -0.61
O 0.49 3.40 0.43
Cl -2.12 0.74 0.89
H 2.04 0.27 1.80
H 0.47 0.76 2.44
H 0.98 -0.92 2.57
H -1.41 -1.46 1.16
H -2.20 -0.77 -1.40
H -1.19 -2.17 -1.07
H 0.39 -1.13 -2.48
H -0.29 0.48 -2.23

Changing bonds at start, saddle and product (Å; atoms numbered as listed): C6-C8 1.53, 2.20, 3.24; C8-Cl10 1.79, 2.39, 3.64; C3-Cl10 3.56, 2.65, 1.82